Isomers, calculated energies in kcal/mol (gas phase, electronic energies; best shapes found; from a machine-learned potential)

NC1CCC(=O)O1 < N=CCCC(=O)O < N[C@@H]1C[C@H]1C(=O)O < C=C(N)C=C(O)O < N/C=C/C=C(O)O < NC1CC1=C(O)O
0.0, 8.0 ± 0.5, 17.4 ± 0.5, 25.9 ± 0.5, 33.2 ± 0.5, 57.7 ± 0.5

---

Cl[C@@H]1N[C@@H]2CCC[C@H]1C2 < N[C@@H](Cl)[C@@H]1CC=CCC1 < C[C@@H]1CCCC=N[C@H]1Cl
0.0, 4.5 ± 0.6, 13.3 ± 0.6

---

CC=C=C(Cl)C=N < C=CC#CC(N)Cl < C/C=C1/C(=N)C1Cl < C/C=C1\C(=N)C1Cl < CC=C=C1NC1Cl < C/C=C1\[C@@H]2[C@@H](Cl)N12
0.0, 5.1 ± 0.5, 18.0 ± 0.5, 18.1 ± 0.5, 28.9 ± 0.5, 29.4 ± 0.5

---

CC[C@@]1(C)S[C@H]([SiH3])CCC1=S < CC[C@@]1(C)S[C@H]([SiH3])CC=C1S < CCC(C)(S)C(=S)C/C=C/[SiH3] < C=C[C@@H]([SiH3])S[C@@](C)(C=S)CC < C=C(CC)SC([SiH3])CCC=S
0.0, 3.9 ± 0.8, 21.4 ± 0.8, 22.6 ± 0.8, 24.3 ± 0.8

---

O=NC1(CBr)CS1 < C=C(CBr)SN=O < O=[N+]=C(C[S-])CBr
0.0, 0.2 ± 0.5, 25.6 ± 2.1

---

S=CCC/C=C\C#CC#CBr < S=C1CCC1C=C=C=C=CBr < BrC#CC1=C=C[C@@H]2CC[C@@H]2S1
0.0, 3.2 ± 0.8, 7.8 ± 0.8

---

C/C(=C/c1cccs1)CC#N < N#CC[C@@H]1C[C@H]1c1cccs1 < N=C=C[C@@H]1C[C@H]1c1cccs1 < N#CC[C@@H]1CC=C2C=C[C@H]1S2
0.0, 9.6 ± 0.8, 35.8 ± 0.8, 50.9 ± 0.8

---

C=C(C)CCN < CC1(C)CC1N < CC1(C)CCN1 < CC1(CN)CC1
0.0, 5.0 ± 0.4, 6.2 ± 0.4, 6.5 ± 0.4

---

CC(C=O)C(F)(F)F < OC/C=C/C(F)(F)F < O[C@@H]1C[C@H]1C(F)(F)F
0.0, 12.8 ± 0.6, 16.8 ± 0.6

---

C=C(CCC#N)C(N)=O < N#CC[C@@H]1C[C@H]1C(N)=O < N#CC[C@@H]1C[C@H]1C(=N)O < N#C/C=C/C/C=C(\N)O < N#CCC1C/C1=C(\N)O
0.0, 4.8 ± 0.6, 18.4 ± 0.6, 23.7 ± 0.6, 41.4 ± 0.6